Isomers, calculated energies in kcal/mol (gas phase, electronic energies; best shapes found; ±0.6 kcal/mol)

C[C@H]1CNC[C@@H](C)N1C  0.0
CC(C)N(C)C(C)C=N  11.6
C=NCC(C)N(C)CC  20.2
CC1[CH-]NCC(C)[NH+]1C  69.1

---

N=C[C@@H](CBr)[C@H](Cl)C=O  0.0
O[C@@H]1N[C@H]2[C@@H](Br)[C@H]2[C@@H]1Cl  4.6
N[C@H]1[C@@H](Br)[C@H]1[C@H](Cl)C=O  10.8
N[C@H]1[C@@H](Br)[C@H]1/C(Cl)=C\O  15.3

---

NN(CCl)/C(=C\S)CBr  0.0
C[C@]1(N(N)CCl)S[C@H]1Br  0.2
C=C(C(S)Br)N(N)CCl  3.3
C/C(C(S)Br)=[N+](/[NH-])CCl  18.6

---

Cc1cc[nH]n1  0.0
Cc1ccn[nH]1  0.3
CC1=CCN=N1  25.8
C=C1C=CNN1  34.5
CC1=N[NH2+][C-]=C1  68.0

---

NCc1ccn[nH]1  0.0
NCc1cc[nH]n1  1.2
N=C=CC(=N)CN  25.3
NCC1C=CN=N1  29.3
C1=NNC2(C1)CN2  39.4
NCc1c[c-][nH+][nH]1  49.1

---

C=C=C=C=C(C)C[SiH](C)F  0.0
C=C(F)C#C/C(C)=C/[SiH2]C  37.6
C=C(F)C#C[C@]1(C)C[Si@@H]1C  46.8
C[SiH2]C1CC(F)=C=C=C1C  70.1

---

NC1C=CCC1=O  0.0
NC1=C(O)CC=C1  5.4
NC1C=CC=C1O  8.9
O=C1CC[C@H]2N[C@@H]12  10.2
N/C=C/C=C\C=O  10.4
O[C@]12CC=C[C@H]1N2  21.0

---

CBCOC(C)OCC  0.0
CB[C@H](C)O[C@@H](C)OC  2.3
C[BH2-]C(C)O/C(C)=[O+]\C  27.1

---

CN(C)/C=N/O  0.0
C/N=C/N(C)O  2.9
CN(C)CN=O  21.8

---

C[Si](C)(C)c1ccn[nH]1  0.0
C[Si](C)(C)c1cc[nH]n1  1.5
C[Si](C)(C)C1C=CN=N1  23.8
C[Si](C)(C)C(=N)C=C=N  30.7